[1,2] hydrogen shift: 6 computed examples (electronic energies, gas phase; closed-shell steps only; from a machine-learned potential, ±0.6 kcal/mol)

(barrier, reaction energy; kcal/mol)
C/C=C(\C)C(C)/N=N/S>>C/C=C(\C)[C-](C)/[NH+]=N/S  64.9  +13.7
C=C1NC/C(=N\O)N1C>>C=C1NCC(N[O-])=[N+]1C  57.6  +16.4
C=C(CCNO)SC(Cl)=C=O>>C=C(CC[NH2+][O-])SC(Cl)=C=O  48.7  +16.7
COCCC(Cl)CCSS>>COCCC(Cl)CC[SH]=S  43.2  +19.8
CNN1C=CNC1>>CNN1C[C]NC1  60.3  +26.5
C/C(=[NH+]/N)O[B-](F)(F)F>>CC(N=[NH2+])O[B-](F)(F)F  54.7  +32.8